[R][SiH2]Cl with formonitrile oxide (addition): computed barriers for 13 substituents R (gas phase, no zero-point energy; relative to separate molecules; lowest routes found; from a machine-learned potential)

R = silyl: C#[N+][O-].[SiH3][SiH2]Cl → C=NO[SiH]([SiH3])Cl

| R | barrier (kJ/mol) | reaction energy (kJ/mol) |
|---|---|---|
| silyl | 70 ± 2 | -254 ± 2 |
| cyano | 71 ± 2 | -256 ± 2 |
| H | 73 ± 2 | -254 ± 2 |
| trifluoromethyl | 73 ± 3 | -254 ± 3 |
| isopropyl | 74 ± 3 | -258 ± 2 |
| trifluoromethoxy | 75 ± 3 | -268 ± 3 |
| oxiranyl | 76 ± 3 | -256 ± 2 |
| carbamoyl | 78 ± 2 | -256 ± 2 |
| 2-hydroxyethyl | 82 ± 2 | -255 ± 2 |
| 2-oxopropyl | 84 ± 3 | -260 ± 3 |
| 4-methoxyphenyl | 85 ± 4 | -259 ± 4 |
| propynyl | 86 ± 2 | -255 ± 2 |
| chloro | 89 ± 2 | -258 ± 2 |